Computed reactions, easiest found (electronic energies, gas phase; reactants and products apart; closed-shell steps only)

CNC(=O)C1NS1

| product | barrier (kcal/mol) | reaction energy (kcal/mol) | kind |
|---|---|---|---|
| CNC(=O)C(=N)S | 46.4 ± 2.1 | -23.8 ± 0.5 |  |
| C/N=C(/O)C1NS1 | 50.5 ± 0.5 | +16.3 ± 0.5 | [1,3] hydrogen shift |
| CNC(=O)SC=N | 50.5 ± 2.1 | -17.5 ± 0.5 |  |
| CN/C(O)=C1\NS1 | 62.3 ± 0.5 | +39.7 ± 0.5 | [1,3] hydrogen shift |

C/C(=N/C=O)C(Cl)C#N

| product | barrier (kcal/mol) | reaction energy (kcal/mol) | kind |
|---|---|---|---|
| CC(/N=C\O)=C(/Cl)C#N | 29.5 ± 0.6 | -2.5 ± 0.6 | [1,5] hydrogen shift |
| C#N.C/C(=C\Cl)N=C=O | 53.8 ± 0.7 | +4.2 ± 0.6 | loss of hydrogen cyanide |

CCN(OO)C(C)=O

| product | barrier (kcal/mol) | reaction energy (kcal/mol) | kind |
|---|---|---|---|
| C=C([O-])[N+](=O)CC.O | 24.6 ± 2.1 | -0.4 ± 2.1 | loss of water |
| C/C=N/C(C)(O)OO | 43.8 ± 0.6 | -19.0 ± 0.6 |  |
| C=C(O)N(CC)OO | 68.8 ± 0.6 | +21.1 ± 0.6 | [1,3] hydrogen shift |

C=C1ONC1C.CC(=O)C(F)=S

| product | barrier (kcal/mol) | reaction energy (kcal/mol) | kind |
|---|---|---|---|
| CC1=C(F)SC[C@@]2(ON[C@H]2C)O1 | 17.6 ± 0.8 | -26.1 ± 0.9 | [4+2] cycloaddition |

CN/C(C)=C1/CC=C1NN

| product | barrier (kcal/mol) | reaction energy (kcal/mol) | kind |
|---|---|---|---|
| C=CC(=C=C(C)NC)NN | 43.1 ± 0.7 | +6.7 ± 0.7 | ring opening |
| C/N=C(\C)C1=C(NN)CC1 | 60.4 ± 0.7 | -9.2 ± 0.7 | [1,5] hydrogen shift |
| CNC(C)C1=CC=C1NN | 79.5 ± 0.7 | +35.0 ± 0.7 | [1,3] hydrogen shift |

C=CC(C)(S)N(C)C

| product | barrier (kcal/mol) | reaction energy (kcal/mol) | kind |
|---|---|---|---|
| C=CC(C)([S-])[NH+](C)C | 28.3 ± 0.6 | +16.1 ± 0.6 | [1,3] hydrogen shift |
| C=C=C(C)N(C)C.S | 42.4 ± 0.6 | +29.3 ± 0.6 | loss of hydrogen sulfide |
| CN(C)[C@@]1(C)C[C@@H]1S | 47.5 ± 0.6 | +5.0 ± 0.6 |  |
| C[C@@H]1S[C@]1(C)N(C)C | 59.9 ± 0.6 | -6.8 ± 0.6 |  |

CC1=C2COC(C1)O2

| product | barrier (kcal/mol) | reaction energy (kcal/mol) | kind |
|---|---|---|---|
| CC1(CC=O)CC1=O | 22.8 ± 0.3 | -31.9 ± 0.3 |  |

O=NC(=S)N1N2ON21.SC1OCNS1

| product | barrier (kcal/mol) | reaction energy (kcal/mol) | kind |
|---|---|---|---|
| [O-][NH+](SC1OCNS1)C(=S)N1N2ON21 | 18.7 ± 1.0 | -0.8 ± 1.0 | addition |
| [O-]/N=C(/[SH+]SC1OCNS1)N1N2ON21 | 25.4 ± 2.2 | +6.7 ± 1.0 | addition |

C[BH2-][S+]1CC1CC(C)=O

| product | barrier (kcal/mol) | reaction energy (kcal/mol) | kind |
|---|---|---|---|
| C=CCSBC.CC=O | 37.5 ± 0.6 | -5.9 ± 0.6 | loss of acetaldehyde |
| CBSCCCC(C)=O | 40.5 ± 0.7 | -35.7 ± 0.6 |  |
| CBSC(C)CC(C)=O | 45.1 ± 0.6 | -37.6 ± 0.6 |  |
| C[BH2-][S+]1CC1/C=C(/C)O | 68.2 ± 0.6 | +8.3 ± 0.6 | [1,3] hydrogen shift |

OC1=CC12CC2.S=C1CC1(S)Br

| product | barrier (kcal/mol) | reaction energy (kcal/mol) | kind |
|---|---|---|---|
| O=C(C=C1CC1)[C@@]1(S)C[C@@]1(S)Br | 12.6 ± 0.9 | -78.0 ± 0.8 |  |
| O=C1[C@@H](S[C@@H]2C[C@@]2(S)Br)C12CC2 | 13.2 ± 0.8 | -56.9 ± 0.8 | addition |

CC(=S)/C(S)=N\C1=C(Br)CC1

| product | barrier (kcal/mol) | reaction energy (kcal/mol) | kind |
|---|---|---|---|
| CC1=C(S)N=C2CCC2(Br)S1 | 24.0 ± 2.2 | -22.6 ± 0.8 | ring closure (ring of 6) |
| CC(=S)C(=S)NC1=C(Br)CC1 | 26.2 ± 0.8 | -15.6 ± 0.8 | [1,3] hydrogen shift |
| C[C@@]12S[C@]1(S)N=C1CC[C@@]12Br | 34.4 ± 0.8 | -6.9 ± 0.8 |  |
| C=C(Br)C(=C)/N=C(/S)C(C)=S | 36.5 ± 0.8 | -5.4 ± 0.8 | ring opening |
| C=C1S[C@@]1(S)/N=C1/CC[C@@H]1Br | 45.3 ± 0.8 | +12.5 ± 0.8 |  |

NC12NC(Cl)=C1CO2

| product | barrier (kcal/mol) | reaction energy (kcal/mol) | kind |
|---|---|---|---|
| N=C(Cl)C1=C(N)OC1 | 8.7 ± 0.6 | -50.2 ± 0.6 | ring opening |
| N=C1NC(Cl)=C1CO | 18.0 ± 0.6 | -34.6 ± 0.6 |  |